Calculated relative energies of isomers, kcal/mol (electronic energies, gas phase; best shapes found)

C=C1OC(C)B(CC)S1  0
C#CSB(CC)C(C)O  35 ± 1
CC(O)B1CCC[C]S1  57 ± 2
C=C=[S+]/[B-](CC)=C(\C)O  63 ± 2
CCB1S[C]COC1C  64 ± 1

---

C=CCCC(=O)SCO  0
OCSC1=CCCCO1  5 ± 1
C=CCCC1(O)OCS1  18 ± 1

---

CC1(C)OC(=O)C1(C)C  0
CC1=C(O)COC1(C)C  17 ± 1
CO/C(C)=C(\C)C(C)=O  25 ± 1
COC(C)(C)C(C)=C=O  31 ± 1

---

C=C1CC(C#N)=C1C  0
C=C1CC(=C=N)C1=C  30 ± 1
C#CC(=C)CC=C=N  38 ± 1
C=C1CC2=C1CN[C]2  56 ± 1
C=C1CC2=C1CC2=N  57 ± 1

---

CC(=O)SCOC(F)(F)F  0
CC(=S)OCOC(F)(F)F  9 ± 1
C=C(O)SCOC(F)(F)F  19 ± 1

---

COP(=O)(OC)OCCC#N  0
COP(=O)(OC)OC(C)C#N  3 ± 1
COP(=O)(OC)OCC=C=N  28 ± 1
COP1(O)(OC)OC1CC#N  48 ± 1
COP1(O)(OCCC#N)CO1  49 ± 1